Lowest calculated barriers found (gas phase, electronic energies; from a machine-learned potential, ±0.6 kcal/mol)

C#C/C(N)=C(/C)NC
- C=C=C(N)/C(C)=N/C: reaction energy -6.5 kcal/mol, barrier 42.0 kcal/mol
- C#CC(N)/C(C)=N/C: reaction energy 3.2 kcal/mol, barrier 60.4 kcal/mol